Calculated reactions, lowest barriers found (electronic energies, gas phase; products apart; closed-shell steps only)

Reactions of CN(NS)SC(=N)C=S
→ C/N=N/S.NC(=S)C=S: ΔE = -10 ± 1 kcal/mol; barrier 18 ± 1 kcal/mol
→ C[NH+](N[S-])SC(=N)C=S: ΔE = 28 ± 1 kcal/mol; barrier 40 ± 1 kcal/mol
→ CNN=S.NC(=S)C=S: ΔE = -10 ± 1 kcal/mol; barrier 40 ± 1 kcal/mol

---

Reactions of C=C(C)C1(OP)C=CNC1
→ CC1(C)[C@H]2C=NC[C@]21OP: ΔE = 1 ± 1 kcal/mol; barrier 48 ± 1 kcal/mol
→ C#CC.POC1=CCNC1: ΔE = 42 ± 1 kcal/mol; barrier 83 ± 1 kcal/mol
→ CC1=C[C@H]2C[C@]1(OP)CN2: ΔE = -4 ± 1 kcal/mol; barrier 84 ± 1 kcal/mol

---

Reactions of C[C@H](CCO)[C@@H](O)SCN
→ CC(C=O)CCO.NCS: ΔE = 14 ± 1 kcal/mol; barrier 58 ± 1 kcal/mol
→ C=C[C@@H](C)[C@@H](O)SCN.O: ΔE = 11 ± 1 kcal/mol; barrier 79 ± 1 kcal/mol
→ C[C@H](CCO)[C@@H](O)[C@H](N)S: ΔE = 1 ± 1 kcal/mol; barrier 103 ± 2 kcal/mol

---

Reactions of O=C[C@@]1(F)[C@H]2C[C@H]21
→ O/C=C(/F)C1C=C1: ΔE = 17 ± 1 kcal/mol; barrier 55 ± 1 kcal/mol